Calculated barriers (electronic energies, gas phase; relative to separate molecules; closed-shell steps only; from a machine-learned potential)

From CC1=N/C(=C\S)CSC1
→ CC1=CSCC(CS)=N1: Ea = 59.5 ± 0.6 kcal/mol  ([1,5] hydrogen shift)
→ C=C(C=S)/N=C(/C)CS: Ea = 60.7 ± 0.7 kcal/mol
→ CC1CSCC(C=S)=N1: Ea = 60.9 ± 0.7 kcal/mol  ([1,5] hydrogen shift)
→ C=C(CS)/N=C(/C)C=S: Ea = 63.7 ± 0.7 kcal/mol
→ C=C1CSC/C(=C/S)N1: Ea = 67.0 ± 0.6 kcal/mol  ([1,3] hydrogen shift)


From C=C1OC=CC2CC(=O)N=C12
→ C=C1C=COC(=C)C1N=C=O: Ea = 58.4 ± 0.8 kcal/mol
→ C=C1OC=CC2C=C(O)N=C12: Ea = 77.1 ± 0.8 kcal/mol  ([1,3] hydrogen shift)


From C#C[C@H](C#C[C@H](C)S)OC
→ C=C=CC#CC(C)S.C=O: Ea = 46.7 ± 0.7 kcal/mol  (loss of formaldehyde)


From CC1CN/C(=C\O)N1
→ C=CCNC(=N)CO: Ea = 58.1 ± 0.6 kcal/mol
→ CC1CNC(CO)=N1: Ea = 59.7 ± 0.6 kcal/mol  ([1,3] hydrogen shift)
→ CC1C[NH2+]/C(=C\O)[N-]1: Ea = 70.4 ± 0.6 kcal/mol  (hydrogen shift)
→ C=CCN/C(N)=C\O: Ea = 73.1 ± 0.6 kcal/mol


From CSc1cc(C)no1.Cc1[pH]ncc1Cl
→ C/[S+]=C1/CC(C)=NO1.Cc1p[n-]cc1Cl: Ea = 24.2 ± 1.1 kcal/mol  (hydrogen transfer between molecules)


From C/C=C\NBS.C1CCSC1
→ C/C=C\NB(S)C1CCSC1.[H][H]: Ea = 58.0 ± 0.8 kcal/mol


From OC1C=C(C(=S)Cl)O1
→ O=C(/C=C/O)C(=S)Cl: Ea = 14.8 ± 0.6 kcal/mol  (ring opening)
→ O=C(/C=C\O)C(=S)Cl: Ea = 24.9 ± 0.6 kcal/mol  (ring opening)
→ C#CC(=S)Cl.O=CO: Ea = 59.3 ± 0.6 kcal/mol  (retro-[2+2] cycloaddition)


From C=C(Cl)N1CC(C)(OC)O1
→ C=NC(=C)Cl.COC(C)=O: Ea = 30.7 ± 2.1 kcal/mol  (retro-[2+2] cycloaddition)


From C[C@@]1(O)C[C@@](O)(S)C1
→ CC1(O)CC(=S)C1.O: Ea = 42.3 ± 0.6 kcal/mol  (loss of water)
→ CC1(O)CC(=O)C1.S: Ea = 48.3 ± 0.6 kcal/mol  (loss of hydrogen sulfide)
→ CC1(O)C=C(O)C1.S: Ea = 60.2 ± 0.6 kcal/mol  (loss of hydrogen sulfide)
→ CC(C)(O)CC(O)=S: Ea = 61.8 ± 0.6 kcal/mol
→ CC(=O)CC(C)(O)S: Ea = 74.9 ± 2.1 kcal/mol
→ C=C1CC(O)(S)C1.O: Ea = 75.0 ± 0.6 kcal/mol  (loss of water)
→ CC1(O)C=C(S)C1.O: Ea = 75.2 ± 0.6 kcal/mol  (loss of water)
→ CC(C)(O)CC(=O)S: Ea = 76.0 ± 0.6 kcal/mol


From O=N[C@]1(O)N=C([C@H]([SiH3])S)CO1
→ O=NC(=O)/N=C(\CO)C([SiH3])S: Ea = 47.6 ± 0.8 kcal/mol


From O=C1CP1[SiH3].[BH2-]1C2S[S+]12
→ [SiH3]P1CC1OBC1SS1: Ea = 3.0 ± 0.6 kcal/mol
→ BSC1SP([SiH3])CC1=O: Ea = 9.3 ± 0.7 kcal/mol


From N=N/C(Cl)=C/N
→ N=[N+]=C=CN.[Cl-]: Ea = 36.2 ± 0.5 kcal/mol  (dissociation)
→ N=C/C(Cl)=N/N: Ea = 98.9 ± 0.4 kcal/mol  ([1,5] hydrogen shift)